Calculated barriers (electronic energies, gas phase; closed-shell steps only; machine-learned potential, ±3 kJ/mol)

**CC1=C(O)OCC(C)C1**

| product | barrier (kJ/mol) |
|---|---|
| C=C(C)C(=O)O.C=CC | 195 |
| CC(=C=O)CC(C)CO | 202 |
| C[C@@H]1COC(=O)[C@H](C)C1 | 233 |
| C[C@@H]1COC(=O)[C@@H](C)C1 | 236 |

**C=NC/C(=C/CO)CO**

| product | barrier (kJ/mol) |
|---|---|
| C=NC.OCC#CCO | 286 |
| C=NCC1(CCO)CO1 | 289 |
| C=NCC(=C)/C=C\O.O | 296 |
| C=NC[C@@H](CO)[C@@H]1CO1 | 307 |
| C=C/C(=C\N=C)CO.O | 341 |